Computed reactions and their energies (gas phase, no zero-point energy; products apart; closed-shell steps only; ±3 kJ/mol)

{
  "reactant": "C/N=N/C(C)CCNC",
  "reactions_kj_mol": [
    {
      "product": "C/C=N/NC.C=CNC",
      "reaction_energy": 85
    },
    {
      "product": "CNN1C(C)CCN1C",
      "reaction_energy": 59
    },
    {
      "product": "C=NNC(C)CCNC",
      "reaction_energy": 16,
      "type": "[1,3] hydrogen shift"
    },
    {
      "product": "C=CC(C)/N=N/C.CN",
      "reaction_energy": 86,
      "type": "loss of methylamine"
    }
  ]
}

{
  "reactant": "CC(C)N(N)CF",
  "reactions_kj_mol": [
    {
      "product": "C=CC.NNCF",
      "reaction_energy": 115,
      "type": "loss of propene"
    },
    {
      "product": "CC(C)=NCF.N",
      "reaction_energy": -41,
      "type": "loss of ammonia"
    },
    {
      "product": "C=NN.CC(C)F",
      "reaction_energy": 53
    }
  ]
}